Calculated reactions, lowest barriers found (gas phase, no zero-point energy; reactants and products apart; closed-shell steps only)

Start: BN(CC)CC.COCC(=S)Cl
- CCN(BSC(Cl)COC)CC: barrier 25.3 ± 0.8 kcal/mol, ΔE -43.6 ± 0.8 kcal/mol
- CCN(BC(S)(Cl)COC)CC: barrier 32.0 ± 0.9 kcal/mol, ΔE -27.1 ± 0.8 kcal/mol
Start: CC(N)(O)C#N.CNC(N)[SiH3]
- CN[C@@H](N)[SiH2]O[C@](C)(N)C#N.[H][H]: barrier 40.4 ± 0.8 kcal/mol, ΔE -18.9 ± 0.8 kcal/mol
Start: CNC#CN.FC1CON2C=CN12
- CN=C=C(N)[C@@H]1CN2[C@H](F)CON12: barrier 25.3 ± 1.0 kcal/mol, ΔE -45.8 ± 0.9 kcal/mol
Start: CC1([SiH3])CN1.CNCC1CO1
- CNCCCO[SiH2]C1(C)CN1: barrier 50.7 ± 0.8 kcal/mol, ΔE -64.9 ± 0.8 kcal/mol
Start: OC1=C(Br)OCCS1
- C=C.O=C(Br)C(O)=S: barrier 34.4 ± 0.6 kcal/mol, ΔE 9.1 ± 0.6 kcal/mol
- O=C1SCCOC1Br: barrier 53.5 ± 0.6 kcal/mol, ΔE -15.5 ± 0.6 kcal/mol
- O=C=C(Br)OCCS: barrier 56.9 ± 0.6 kcal/mol, ΔE 24.1 ± 0.6 kcal/mol
- C=CSC(O)C(=O)Br: barrier 57.4 ± 0.6 kcal/mol, ΔE -4.7 ± 0.6 kcal/mol
- C=COC(Br)C(O)=S: barrier 70.5 ± 0.6 kcal/mol, ΔE 4.7 ± 0.6 kcal/mol
Start: C[SiH2]C=C=N.N[Si@@H]1[C@@H]2C[C@@H]21
- C[SiH2]C=C=N[SiH](N)C1CC1: barrier 17.0 ± 0.8 kcal/mol, ΔE -64.7 ± 0.7 kcal/mol
- C[SiH2][C@@H](C=N)[Si@@]1(N)[C@@H]2C[C@@H]21: barrier 35.3 ± 0.7 kcal/mol, ΔE -34.6 ± 0.7 kcal/mol
Start: C/C(N)=C/N1CCS1
- CC(=N)/C=N/CCS: barrier 14.9 ± 0.6 kcal/mol, ΔE -18.8 ± 0.6 kcal/mol
- C/C(N)=C/N=S1CC1: barrier 39.1 ± 2.1 kcal/mol, ΔE 24.5 ± 0.6 kcal/mol
Start: C[C@@H]1CCO[C@](C)(Cl)C1
- C=C1CC(C)CCO1.Cl: barrier 32.7 ± 0.6 kcal/mol, ΔE 21.0 ± 0.6 kcal/mol
- C=C(Cl)CC(C)CCO: barrier 78.4 ± 0.6 kcal/mol, ΔE 19.2 ± 0.7 kcal/mol
- C/C(Cl)=C/C(C)CCO: barrier 86.5 ± 0.6 kcal/mol, ΔE 17.0 ± 0.7 kcal/mol
- C[C@H](CC=O)C[C@@H](C)Cl: barrier 89.6 ± 2.1 kcal/mol, ΔE 6.0 ± 0.7 kcal/mol
- C=CCCOC(C)(C)Cl: barrier 113.0 ± 0.6 kcal/mol, ΔE 20.8 ± 0.6 kcal/mol
Start: CC=C=C1NC1N
- CC=C=C([NH-])C=[NH2+]: barrier 23.1 ± 0.5 kcal/mol, ΔE 3.4 ± 2.1 kcal/mol
- C=CC#CC(N)N: barrier 57.4 ± 0.6 kcal/mol, ΔE -19.2 ± 0.5 kcal/mol
- CC=C=C(N)C=N: barrier 58.0 ± 0.5 kcal/mol, ΔE -30.4 ± 0.5 kcal/mol
Start: BrC1COSO1.S=C1C=CC1
- S=C1CC(C2(Br)COSO2)C1: barrier 69.0 ± 0.8 kcal/mol, ΔE -30.4 ± 0.8 kcal/mol
Start: C=CC#CC(C)NC
- C=CC=C=CC.C=N: barrier 48.5 ± 0.6 kcal/mol, ΔE 15.9 ± 0.6 kcal/mol
- C=C=C=[C-]C(C)[NH2+]C: barrier 64.1 ± 0.6 kcal/mol, ΔE 60.9 ± 0.6 kcal/mol
- CC=C=C=C(C)NC: barrier 66.2 ± 0.6 kcal/mol, ΔE -0.1 ± 0.6 kcal/mol
- C#CC=C.C/C=N\C: barrier 69.0 ± 0.6 kcal/mol, ΔE 22.3 ± 0.6 kcal/mol
- C#CC=C.C/C=N/C: barrier 70.1 ± 0.6 kcal/mol, ΔE 18.7 ± 0.6 kcal/mol
- CC=C=C1CC1NC: barrier 81.1 ± 0.6 kcal/mol, ΔE 18.2 ± 0.6 kcal/mol
- C=C/C=C1\C(C)N1C: barrier 89.9 ± 0.6 kcal/mol, ΔE 2.6 ± 0.6 kcal/mol
Start: C[C@@H]1COC(=O)N[C@@]1(Cl)ON
- CC1COC(=O)N=C1ON.Cl: barrier 24.7 ± 0.8 kcal/mol, ΔE 15.8 ± 0.8 kcal/mol
- CC1COC(=O)N=C1Cl.[NH3+][O-]: barrier 38.6 ± 0.8 kcal/mol, ΔE 52.9 ± 0.8 kcal/mol
- CC(COC(=O)Cl)C(=N)ON: barrier 38.8 ± 0.8 kcal/mol, ΔE 14.0 ± 0.8 kcal/mol
- C[C@@H]1COC(O)=N[C@@]1(Cl)ON: barrier 48.1 ± 0.8 kcal/mol, ΔE 11.5 ± 0.8 kcal/mol
- CC1COC(=O)NC1=O.NCl: barrier 60.8 ± 2.1 kcal/mol, ΔE -12.8 ± 0.8 kcal/mol
- C[C@H](CO)[C@@]1(Cl)NC(=O)NO1: barrier 63.0 ± 0.8 kcal/mol, ΔE 1.7 ± 0.8 kcal/mol